Computed reactions, easiest found (electronic energies, gas phase; products apart; closed-shell steps only; machine-learned potential)

reactant: C#CS/C=C(\C)CC=C
product: C#C.C=CCC(=C)C=S
barrier: 2.28 ± 0.03 eV
reaction energy: 0.91 ± 0.03 eV

reactant: C#CS/C=C(\C)CC=C
product: C#CS[C@@H]1C(=C)C[C@@H]1C
barrier: 2.49 ± 0.03 eV
reaction energy: 0.14 ± 0.03 eV

reactant: C#CS/C=C(\C)CC=C
product: C#CS[C@@H]1[C@H](C)[C@@H]1C=C
barrier: 2.85 ± 0.03 eV
reaction energy: 0.34 ± 0.03 eV

reactant: C#CS/C=C(\C)CC=C
product: C#CSC1CCCC1=C
barrier: 2.90 ± 0.09 eV
reaction energy: -0.74 ± 0.03 eV

reactant: C#CS/C=C(\C)CC=C
product: C#CSC#CC.C=CC
barrier: 2.98 ± 0.03 eV
reaction energy: 1.67 ± 0.03 eV

reactant: C#CS/C=C(\C)CC=C
product: C=CC/C(C)=C\C=C=S
barrier: 3.08 ± 0.03 eV
reaction energy: -0.85 ± 0.03 eV

reactant: C#CS/C=C(\C)CC=C
product: C#C.C#CSCC(=C)C
barrier: 3.14 ± 0.03 eV
reaction energy: 1.65 ± 0.03 eV

reactant: C#CS/C=C(\C)CC=C
product: CC1=CCC(C=C=S)C1
barrier: 3.29 ± 0.09 eV
reaction energy: -1.50 ± 0.03 eV

reactant: COC(=O)c1ccn[nH]1
product: COC(=O)c1cc[nH]n1
barrier: 2.34 ± 0.03 eV
reaction energy: 0.10 ± 0.03 eV

reactant: COC(=O)c1ccn[nH]1
product: COC(=O)C1C=CN=N1
barrier: 2.61 ± 0.03 eV
reaction energy: 1.49 ± 0.03 eV

reactant: COC(=O)c1ccn[nH]1
product: COC(=O)C(=N)C=C=N
barrier: 4.06 ± 0.03 eV
reaction energy: 1.25 ± 0.03 eV

reactant: COC(=O)c1ccn[nH]1
product: C=O.O[C]c1ccn[nH]1
barrier: 4.56 ± 0.03 eV
reaction energy: 3.77 ± 0.03 eV

reactant: N/N=C(/C=O)C(=O)C(F)P
product: N=N/C(C=O)=C(\O)C(F)P
barrier: 0.66 ± 0.03 eV
reaction energy: 0.62 ± 0.03 eV

reactant: O=C(O)c1cc(-c2cccs2)n[nH]1
product: O=C(O)C1C=C(c2cccs2)N=N1
barrier: 2.60 ± 0.04 eV
reaction energy: 1.45 ± 0.04 eV

reactant: O=C(O)c1cc(-c2cccs2)n[nH]1
product: O=C=O.c1csc(-c2cc[nH]n2)c1
barrier: 3.15 ± 0.04 eV
reaction energy: -0.09 ± 0.04 eV

reactant: O=C(O)c1cc(-c2cccs2)n[nH]1
product: O=C(O)C1=C/C(=C2/CC=CS2)N=N1
barrier: 5.07 ± 0.04 eV
reaction energy: 1.71 ± 0.04 eV